Calculated reactions, lowest barriers found (electronic energies, gas phase; products apart; from a machine-learned potential)

**NC1(C(=S)Cl)CC1**
1. N[C@@]12CC[C@]1(Cl)S2; activation energy 30 ± 1 kcal/mol, ΔE = 1 ± 1 kcal/mol
2. NC1([C]SCl)CC1; activation energy 41 ± 1 kcal/mol, ΔE = 24 ± 1 kcal/mol  ([1,2] shift of a group)
3. SC1(Cl)NC12CC2; activation energy 61 ± 1 kcal/mol, ΔE = 28 ± 1 kcal/mol
4. NC1(CCl)CC1=S; activation energy 78 ± 1 kcal/mol, ΔE = 15 ± 1 kcal/mol


**C=C(C(=O)SCC)/C(C)=N/C**
1. C/N=C(\C)C(C)=C=O.CC=S; activation energy 51 ± 1 kcal/mol, ΔE = 29 ± 1 kcal/mol
2. C=C.C=C(C(O)=S)/C(C)=N/C; activation energy 56 ± 1 kcal/mol, ΔE = 30 ± 1 kcal/mol  (loss of ethylene)
3. C=C(NC)C(=C)C(=O)SCC; activation energy 91 ± 1 kcal/mol, ΔE = 3 ± 1 kcal/mol  ([1,3] hydrogen shift)


**N/C(F)=C(O)/C=C\P**
1. NC(F)/C(O)=C\C=P; activation energy 32 ± 1 kcal/mol, ΔE = -5 ± 1 kcal/mol  ([1,5] hydrogen shift)
2. [NH2+]=C(F)/C([O-])=C/CP; activation energy 43 ± 1 kcal/mol, ΔE = 10 ± 1 kcal/mol  ([1,4] hydrogen shift)
3. N/C(F)=C(\O)C1CP1; activation energy 49 ± 2 kcal/mol, ΔE = -2 ± 1 kcal/mol
4. F.N=C=C(O)/C=C\P; activation energy 70 ± 1 kcal/mol, ΔE = 29 ± 1 kcal/mol  (loss of hydrogen fluoride)


**CCO/C=C/CNC**
1. C=C.CNCCC=O; activation energy 52 ± 1 kcal/mol, ΔE = 9 ± 1 kcal/mol  (loss of ethylene)
2. C=CCOCC.C=N; activation energy 53 ± 1 kcal/mol, ΔE = 21 ± 1 kcal/mol
3. CCO/C=[C-]/C[NH2+]C; activation energy 72 ± 1 kcal/mol, ΔE = 69 ± 1 kcal/mol  ([1,3] hydrogen shift)
4. C=C.CNC/C=C/O; activation energy 74 ± 1 kcal/mol, ΔE = 19 ± 1 kcal/mol  (loss of ethylene)